Lowest calculated barriers found (gas phase, electronic energies; relative to separate molecules; ±0.8 kcal/mol)

product, barrier, reaction energy (kcal/mol)

Reactions of C=NCC(C)S.NC1C=C1Br
C[C@@H](S)/C=N/C[C@@]1(Br)C[C@@H]1N	20.7	-53.1
C[C@@H](S)/C=N/C[C@@H]1[C@H](N)[C@H]1Br	26.4	-51.9

Reactions of Br.O=C=CCOc1ccccc1
O=C(Br)CCOc1ccccc1	11.1	-30.2